Calculated reactions, lowest barriers found (gas phase, no zero-point energy; products apart; closed-shell steps only; machine-learned potential)

product, barrier, reaction energy (kcal/mol)

**COC1(C#CS)CO1**
COC1(C=C=S)CO1	45.4 ± 0.6	-15.5 ± 0.6
COC(C#CS)C=O	45.6 ± 2.1	-14.7 ± 0.6
COC1=C=C(S)OC1	46.1 ± 0.6	-7.8 ± 0.6  ([1,3] shift of a group)
C=O.SC=C=C1CO1	55.5 ± 0.6	23.0 ± 0.6  (loss of formaldehyde)
**CC(OC=S)SSC#CCl**
CC(=S)OC=S.S=C=CCl	38.1 ± 0.8	5.9 ± 0.7
C=CSSC#CCl.O=CS	42.4 ± 0.7	16.8 ± 0.7
CC(OC=S)SC(Cl)=C=S	45.0 ± 2.1	-11.4 ± 0.7  ([1,3] shift of a group)
CC=S.S=C=C(Cl)OC=S	57.6 ± 0.8	20.8 ± 0.7
**N/C(F)=C\F**
F.N=C=CF	65.8 ± 0.4	25.7 ± 0.4  (loss of hydrogen fluoride)
F[C@H]1N[C@H]1F	78.6 ± 0.4	12.5 ± 0.4